Computed reactions, easiest found (gas phase, no zero-point energy; relative to separate molecules; products apart, ions in contact; machine-learned potential)

C=NC(N)(Br)CO
→ N/C(CO)=N/CBr: energy change -7.3 ± 0.5 kcal/mol   activation energy 17.1 ± 0.5 kcal/mol
→ C=NC(=[NH2+])CO.[Br-]: energy change 9.4 ± 0.5 kcal/mol   activation energy 17.4 ± 0.5 kcal/mol
→ C=NC(N)(O)CBr: energy change -5.0 ± 0.5 kcal/mol   activation energy 42.8 ± 0.5 kcal/mol
→ Br.OCC1=NCN1: energy change 27.7 ± 0.5 kcal/mol   activation energy 46.6 ± 0.5 kcal/mol
→ C=N[C@@H](N)[C@H](O)Br: energy change -0.9 ± 0.5 kcal/mol   activation energy 49.9 ± 0.6 kcal/mol
→ C/N=C(/N)Br.C=O: energy change 11.9 ± 0.5 kcal/mol   activation energy 50.7 ± 0.5 kcal/mol
→ NC1(Br)COCN1: energy change -6.0 ± 0.5 kcal/mol   activation energy 57.7 ± 0.5 kcal/mol


CC1=C(Cl)NC(O)SC1
→ CC(CSC=O)C(=N)Cl: energy change -6.9 ± 0.6 kcal/mol   activation energy 37.6 ± 0.6 kcal/mol
→ C=C(C)C(=N)Cl.OC=S: energy change 17.3 ± 0.6 kcal/mol   activation energy 38.5 ± 0.6 kcal/mol
→ C/C(CS)=C(\Cl)NC=O: energy change -4.2 ± 0.6 kcal/mol   activation energy 41.0 ± 0.7 kcal/mol
→ C/C(CSC=O)=C(/N)Cl: energy change -3.0 ± 0.6 kcal/mol   activation energy 45.4 ± 0.7 kcal/mol
→ CC1=C(Cl)N=CSC1.O: energy change 7.7 ± 0.6 kcal/mol   activation energy 55.2 ± 0.7 kcal/mol
→ CC1=C=NC(O)SC1.Cl: energy change 45.2 ± 0.6 kcal/mol   activation energy 58.5 ± 0.6 kcal/mol


CCNC1=CSN1OC
→ CCN/C(C=S)=N\OC: energy change -31.1 ± 0.6 kcal/mol   activation energy 8.9 ± 2.1 kcal/mol


C/C=C1/NC1C.OC1(F)NC1=S
→ C/C=C1/[NH2+]C1C.N=C([S-])C(=O)F: energy change -37.4 ± 0.8 kcal/mol   activation energy -7.3 ± 0.8 kcal/mol
→ C/C=C1/[NH2+]C1C.OC1(F)N=C1[S-]: energy change -6.7 ± 0.8 kcal/mol   activation energy 35.8 ± 0.8 kcal/mol


N[C]C1=NC1Cl
→ N#CCCl.[C-]#[NH+]: energy change -37.9 ± 0.4 kcal/mol   activation energy 39.3 ± 0.5 kcal/mol


C1=C(N2CN2)C1.C1=COCN1
→ C1=NCOC1C1(N2CN2)CC1: energy change -64.0 ± 0.8 kcal/mol   activation energy 16.6 ± 0.8 kcal/mol
→ C1=NCO[C@@H]1[C@@H]1C[C@H]1N1CN1: energy change -62.7 ± 0.8 kcal/mol   activation energy 19.2 ± 0.8 kcal/mol